Loss of carbon monoxide, calculated (gas phase, no zero-point energy; closed-shell steps only)

(barrier; eV)
CN(C)CC(=O)Br | CN(C)CBr.[C-]#[O+] | 1.50 ± 0.03
NC(=O)/C=C/C(C=O)C=O | NC(=O)C/C=C\C=O.[C-]#[O+] | 1.69 ± 0.03
C=CC(Br)C=O | C/C=C/Br.[C-]#[O+] | 2.06 ± 0.02
N#CCC(=O)Br | N#CCBr.[C-]#[O+] | 3.04 ± 0.09
O=C(Br)CC1CCC1 | BrC1CCCC1.[C-]#[O+] | 3.15 ± 0.03
C=CCC(=O)Br | C=CCBr.[C-]#[O+] | 3.20 ± 0.09
O=C(Br)CC1CCC1 | BrCC1CCC1.[C-]#[O+] | 3.33 ± 0.03
CC(C)CC(=O)Br | CC(C)CBr.[C-]#[O+] | 3.36 ± 0.03
O=C(Br)CCCl | ClCCBr.[C-]#[O+] | 3.47 ± 0.02
C[Si](C)(C)CC(=O)Br | C[Si](C)(C)CBr.[C-]#[O+] | 3.48 ± 0.03
COCCC(=O)Br | COCCBr.[C-]#[O+] | 3.53 ± 0.03
C#C/C=C/C(C=O)CN | C=C=C/C=C/CN.[C-]#[O+] | 3.60 ± 0.03
C#C/C=C/C(C=O)CF | C=C=C/C=C/CF.[C-]#[O+] | 3.62 ± 0.03
C#C/C=C/C(C=O)CN | C=C=C/C=C\CN.[C-]#[O+] | 3.81 ± 0.03